Calculated reactions and barriers (gas phase, electronic energies; relative to separate molecules; ±1 kcal/mol)

C1CC1S[CH:2]=[NH:1].FC12[CH-][S+]1N2[CH2:4]N=[CH2:3]>>FC12[CH-][S+]1N2/[CH:4]=N/[CH2:3][NH:1][CH2:2]SC1CC1
broken C4-H5; formed N1-C3, C2-H5
activation energy 27.6 kcal/mol   reaction energy -18.8 kcal/mol

C1CC1S[CH:2]=[NH:1].FC12[CH-][S+]1N2[CH2:4]N=[CH2:3]>>FC12[CH-][S+]1N2/[CH:4]=N/[CH2:3][CH:2](SC1CC1)[NH2:1]
broken C4-H5; formed N1-H5, C2-C3
activation energy 36.7 kcal/mol   reaction energy -23.3 kcal/mol

C1CC1S[CH:2]=[NH:1].FC12[CH-][S+]1N2[CH2:4]N=[CH2:3]>>FC12[CH-][S+]1N2/[CH:4]=N\[CH2:3][NH:1][CH2:2]SC1CC1
broken C4-H5; formed N1-C3, C2-H5
activation energy 37.9 kcal/mol   reaction energy -16.3 kcal/mol